Lowest calculated barriers found (gas phase, electronic energies; reactants and products apart; closed-shell steps only; machine-learned potential)

product, barrier, reaction energy (eV)

CC/N=C/CO
CCNC1CO1	2.03 ± 0.02	0.72 ± 0.02
CCN/C=C/O	3.01 ± 0.02	0.31 ± 0.02
C=C.N=CCO	3.20 ± 0.02	1.01 ± 0.02
C/C=N/C=C\O.[H][H]	3.63 ± 0.02	1.15 ± 0.02
C=C=NCC.O	3.69 ± 0.02	0.88 ± 0.02
C=C/N=C/C.O	4.08 ± 0.02	0.44 ± 0.02
C=C/N=C\C.O	4.13 ± 0.02	0.60 ± 0.02
C=NCC.C=O	4.54 ± 0.02	1.10 ± 0.02

---

ON1CC1(O)Cl
Cl.O=C1CN1O	1.32 ± 0.02	0.68 ± 0.02
O/N=C(/O)CCl	1.69 ± 0.09	-1.23 ± 0.02
O=C(Cl)CNO	1.80 ± 0.02	-1.25 ± 0.02
CN(O)C(=O)Cl	1.89 ± 0.02	-1.47 ± 0.02
O.OC1(Cl)C=N1	2.81 ± 0.02	-0.64 ± 0.02

---

C1=CC(c2ccncc2)C=CO1
C#C.O=C/C=C/c1ccncc1	3.05 ± 0.04	1.87 ± 0.04
C1=C(c2ccncc2)C[C@H]2O[C@@H]12	3.24 ± 0.04	0.38 ± 0.04

---

C=C(P)[C@H](CN)[C@@](O)(F)OC
C=C(P)C(CN)C(=O)F.CO	1.96 ± 0.03	0.50 ± 0.03
CO[C@](O)(F)[C@H]1CNC[C@H]1P	2.51 ± 0.03	-0.22 ± 0.03
C=C(P)CC(O)(F)OC.C=N	3.54 ± 0.03	1.06 ± 0.03
C=C[C@H](CN)[C@@](F)(OC)OP	3.63 ± 0.03	0.11 ± 0.03

---

C/N=C/c1ccco1.O=[O+][O-]
C/N=C/C1=C[C@H]2OOO[C@H]2O1	0.19 ± 0.09	-1.95 ± 0.09
C/N=C/[C@]12OC=C[C@H]1OOO2	0.32 ± 0.08	-1.87 ± 0.08

---

CC1C=COC=C1
C#C.C/C=C/C=O	3.09 ± 0.01	1.89 ± 0.01
CC1=C[C@H]2O[C@H]2C1	3.29 ± 0.01	0.43 ± 0.01
C1O[C@H]2C[C@H]3[C@@H]1[C@H]32	3.84 ± 0.01	1.01 ± 0.01
C#CC(C)CC=O	4.30 ± 0.09	0.89 ± 0.01
C=C/C(C)=C\C=O	4.53 ± 0.01	0.09 ± 0.01

---

C=NCc1cccs1.c1c[nH]cn1
C=NC[C@]12SC=C[C@H]1[C@H]1C=N[C@@H]2N1	1.67 ± 0.04	0.56 ± 0.04
C1=NC(C/N=C\c2cccs2)CN1	1.81 ± 0.04	-0.33 ± 0.04
C=NCC1=CC[C@H]([C@@H]2C=NC=N2)S1	2.38 ± 0.04	0.44 ± 0.04
C=NCC1=CC[C@H]([C@H]2C=NC=N2)S1	2.42 ± 0.04	0.54 ± 0.04

---

CC(=O)/C=N\CC(N)=O
CC(=O)/C=N\CC(=N)O	2.04 ± 0.03	0.52 ± 0.03
C=[NH+]/C=C(/C)[O-].N=C=O	2.07 ± 0.03	1.17 ± 0.03
C=N/C=C(/C)OC(N)=O	2.31 ± 0.03	0.21 ± 0.03
C=NCC(C)=O.N=C=O	2.62 ± 0.03	0.70 ± 0.03
CC(=O)[C@H]1N=C[C@H](N)O1	2.93 ± 0.03	0.41 ± 0.03